Calculated relative energies of isomers, kJ/mol (gas phase, no zero-point energy; best shapes found; from a machine-learned potential, ±4 kJ/mol)

isomer,energy
CBOCB(O)O,0
BOC(C)B(O)O,43
C[BH2-]/[O+]=C/B(O)O,194
C[BH2-][OH+]C1OB1O,351

isomer,energy
C=C(CC)c1cc(C(F)(F)F)[nH]n1,0
CC/C=C/c1cc(C(F)(F)F)[nH]n1,1
FC(F)(F)c1cc(C2CCC2)[nH]n1,26
FC(F)(F)c1cc(C2CCC2)n[nH]1,31
FC(F)(F)C1C=C(C2CCC2)N=N1,140
C=C(NN=C=C1CCC1)C(F)(F)F,285